Calculated reactions (gas phase, electronic energies; relative to separate molecules; closed-shell steps only)

Reactant: C#CC(CO)C(C)=S
Product: C#C/C=C(\C)S.C=O
Barrier: 34.0 ± 0.6 kcal/mol

Reactant: C#CC(CO)C(C)=S
Product: Cc1sccc1CO
Barrier: 38.1 ± 0.6 kcal/mol

Reactant: C#CC(CO)C(C)=S
Product: C#C[C@H]1CO[C@@]1(C)S
Barrier: 44.0 ± 0.6 kcal/mol

Reactant: C#CC(CO)C(C)=S
Product: CC1(CO)C=C=CS1
Barrier: 53.5 ± 0.6 kcal/mol

Reactant: C#CC(CO)C(C)=S
Product: C#CCC(C)=S.C=O
Barrier: 90.3 ± 0.6 kcal/mol

Reactant: C=CSC(C=S)CC
Product: CC/C=C/SCC=S
Barrier: 15.6 ± 0.6 kcal/mol

Reactant: C=CSC(C=S)CC
Product: C=C=S.CC/C=C/S
Barrier: 41.4 ± 0.6 kcal/mol

Reactant: C=CSC(C=S)CC
Product: C=C.C=CS/C=C/S
Barrier: 50.4 ± 0.6 kcal/mol

Reactant: C=CSC(C=S)CC
Product: CC=S.CCC=C=S
Barrier: 56.0 ± 0.6 kcal/mol

Reactant: C=CSC(C=S)CC
Product: C=CS/C(=C/S)CC
Barrier: 61.7 ± 0.6 kcal/mol

Reactant: C#C/C=C(\S)NC(C)=O
Product: C=C=CC(=S)NC(C)=O
Barrier: 27.6 ± 0.6 kcal/mol

Reactant: C=C(OC)/C(N)=C(/C)N
Product: CO/C(C)=C(\N)C(C)=N
Barrier: 26.4 ± 0.6 kcal/mol

Reactant: CCC(S)(CC(C)C)SO
Product: CCC(=S)CC(C)C.OS
Barrier: 46.9 ± 0.7 kcal/mol

Reactant: CCC(S)(CC(C)C)SO
Product: C/C=C(\S)CC(C)C.OS
Barrier: 57.0 ± 0.7 kcal/mol

Reactant: CCC(S)(CC(C)C)SO
Product: CC(C)C.CCC(=S)SO
Barrier: 70.7 ± 0.7 kcal/mol

Reactant: CCC(S)(CC(C)C)SO
Product: CC.CC(C)CC(=S)SO
Barrier: 73.2 ± 0.7 kcal/mol

Reactant: COC(C)P.NC[Si]1(N)CN1
Product: CO[C@H](C)PN[Si@](C)(N)CN
Barrier: 54.6 ± 2.1 kcal/mol

Reactant: C=CCCCOC(C)N
Product: C=CCCCO.CC=N
Barrier: 55.9 ± 0.6 kcal/mol

Reactant: C=CCCCOC(C)N
Product: C=CCCCO.C=CN
Barrier: 60.9 ± 0.6 kcal/mol

Reactant: C=CCCCOC(C)N
Product: C=CCCCOC=C.N
Barrier: 75.1 ± 0.6 kcal/mol

Reactant: C=CCCCOC(C)N
Product: C.C=CCCCOC=N
Barrier: 88.2 ± 0.6 kcal/mol

Reactant: C=CCCCOC(C)N
Product: CC1(N)CCCCCO1
Barrier: 96.3 ± 0.7 kcal/mol

Reactant: CC(C)(C[OH2+])B(O)O
Product: CCC(C)([OH2+])B(O)O
Barrier: 23.6 ± 0.6 kcal/mol

Reactant: CC(C)(C[OH2+])B(O)O
Product: C=O.CC(C)B(O)[OH2+]
Barrier: 60.7 ± 0.6 kcal/mol

Reactant: CC1CCC(=S)C(=O)O1
Product: C=CCCC(=S)C(=O)O
Barrier: 52.8 ± 0.6 kcal/mol

Reactant: CC1CCC(=S)C(=O)O1
Product: CC(=O)CCC(S)=C=O
Barrier: 57.4 ± 0.6 kcal/mol

Reactant: CC1CCC(=S)C(=O)O1
Product: C/C=C/CC(=S)C(=O)O
Barrier: 63.7 ± 0.6 kcal/mol

Reactant: CC1CCC(=S)C(=O)O1
Product: C=C(C)OC(=O)C(=C)S
Barrier: 64.6 ± 0.7 kcal/mol

Reactant: CC1CCC(=S)C(=O)O1
Product: O=C1O[C@H]2CC[C@]1(S)C2
Barrier: 64.6 ± 0.6 kcal/mol

Reactant: CC1CCC(=S)C(=O)O1
Product: C/C=C\CC(=S)C(=O)O
Barrier: 67.2 ± 0.6 kcal/mol

Reactant: CC1CCC(=S)C(=O)O1
Product: CC(=O)CCC(=S)C=O
Barrier: 67.5 ± 0.6 kcal/mol

Reactant: CC1CC(=O)C(=O)NO1
Product: CC1CC(=O)C(O)=NO1
Barrier: 43.4 ± 0.6 kcal/mol

Reactant: CC1CC(=O)C(=O)NO1
Product: CC(=O)CC(=O)C(=N)O
Barrier: 63.6 ± 0.7 kcal/mol

Reactant: CC1CC(=O)C(=O)NO1
Product: C=CONC(=O)C(=C)O
Barrier: 65.3 ± 0.7 kcal/mol

Reactant: CC1CC(=O)C(=O)NO1
Product: C[C@H]1ONC(=O)[C@@H]1C=O
Barrier: 78.8 ± 2.1 kcal/mol

Reactant: CC1CC(=O)C(=O)NO1
Product: C[C@H]1C[C@@]2(O)C(=O)N2O1
Barrier: 88.5 ± 0.6 kcal/mol

Reactant: CC(C)C(C)(N)C(C)(C)C
Product: C.CC(C)C(=N)C(C)(C)C
Barrier: 78.5 ± 2.1 kcal/mol

Reactant: CC(C)C(C)(N)C(C)(C)C
Product: CC(=N)C(C)C.CC(C)C
Barrier: 91.6 ± 0.7 kcal/mol

Reactant: CC(C)C(C)(N)C(C)(C)C
Product: CC(C)=C(C)N.CC(C)C
Barrier: 97.8 ± 2.1 kcal/mol

Reactant: C=CC(OC#N)[BH-]1[O+]=C1C
Product: CC(=O)B/C=C\CN=C=O
Barrier: 16.4 ± 0.7 kcal/mol

Reactant: C=CC(OC#N)[BH-]1[O+]=C1C
Product: C=C/C(=[BH-]/C(C)=O)OC#[NH+]
Barrier: 70.2 ± 0.7 kcal/mol